Easiest reactions found, calculated (gas phase, electronic energies; relative to the pair in contact; products in contact; closed-shell steps only; machine-learned potential, ±3 kJ/mol)

reaction, barrier, reaction energy (kJ/mol)
COc1ccc(CF)cc1.[OH-]>>COc1c[c-]c(CF)cc1.O,33,27
COc1ccc(CF)cc1.[OH-]>>COc1ccc([CH-]F)cc1.O,40,23
COc1ccc(CF)cc1.[OH-]>>COc1[c-]cc(CF)cc1.O,46,25
COc1ccc(CF)cc1.[OH-]>>COC1=CC(O)C(CF)=C[CH-]1,57,21
CC(=O)OC(=O)CP(C)C.[Br-]>>C=C([O-])OC(C)=O.CP(C)Br,250,143
C=[OH+].FCc1ccco1>>C=C1C=CC=[O+]1.C=O.F,8,-41